Calculated relative energies of isomers, kcal/mol (gas phase, no zero-point energy; best shapes found)

CC1=CCCP1F  0.0
C/C=C\C(C)=P\F  20.2 ± 0.5
C/C(=P\F)C1CC1  28.0 ± 0.5

C=C1C=C(C)C(N)=N1  0.0
CC1=C(N)N2CC2=C1  53.7 ± 0.6
CC1=CC2=CN2C1N  90.0 ± 0.6

C/C=C\C=C/OC(C)=O  0.0
CC(=O)C(C)/C=C/C=O  2.8 ± 0.4
CC(=O)[C@H]1C[C@@H]1CC=O  7.8 ± 0.4
CC(=O)[C@H]1C[C@@H]1/C=C\O  14.5 ± 0.4
CC(=O)C(C)C=C=CO  26.9 ± 0.4

C=C1SC1SN  0.0
C#CC(N)SS  1.0 ± 0.4
C#CC(S)SN  10.4 ± 0.4

Nc1ccc(-c2ccc(N)s2)cc1  0.0
N=C1CC=C(c2ccc(N)cc2)S1  7.9 ± 0.9
N=C1C=CC(c2ccc(N)s2)=CC1  26.9 ± 0.9
NC=C=CC(=S)c1ccc(N)cc1  44.7 ± 0.9

COCc1ccc(C(N)=O)s1  0.0
COCc1ccc(C(=N)O)s1  11.6 ± 0.8
COCC1=CCC(C(=N)[O-])=[S+]1  63.1 ± 0.8

CC(O)O/C(N)=N/O  0.0
C[C@H](O)O[C@H](N)N=O  30.4 ± 0.6
C[C@H]1O[C@H](N)N(O)O1  39.5 ± 0.6

C/C=C(\CN)C(N)Cl  0.0
CC[C@]1([C@H](N)Cl)CN1  7.3 ± 0.6
[CH2-]/[NH+]=C(\CC)C(N)Cl  26.7 ± 0.6
[CH2-]/[NH+]=C(/CC)C(N)Cl  32.0 ± 0.6
CC[C@]1([C@H](N)Cl)[CH-][NH2+]1  55.9 ± 0.6
CCC1([C-](N)Cl)C[NH2+]1  68.4 ± 0.6

C=CC(=O)C(=S)C(C)SC  0.0
C=C/C(O)=C1/SC1(C)SC  11.3 ± 0.7
C=C=C(O)C(=S)C(C)SC  19.0 ± 0.7
C=C=C(O)/C(S)=C(/C)SC  27.2 ± 0.7
C=C/C(O)=C(/[S-])C(C)[S+]=C  36.1 ± 2.1

C[C@H]1C(=O)[C@@H](Cl)O[C@@]1(N)F  0.0
C[C@H]1C(=O)[C@@H](Cl)ON[C@H]1F  46.9 ± 0.7
C[C@@H](/C(O)=C/Cl)[C@H](F)N=O  69.1 ± 0.7
C[C@@H](/C(O)=C\Cl)[C@H](F)N=O  72.4 ± 0.7
C[C@H]1C([O-])=C(Cl)O[NH2+][C@H]1F  103.8 ± 0.7